Easiest calculated reactions found for C/N=C\C#N, by partner (gas phase, no zero-point energy; relative to separate molecules; ±0.7 kcal/mol)

- methylenetrimethylphosphorane → C/N=C(\C#N)P(C)(C)(C)C (barrier 15 kcal/mol, reaction energy -5 kcal/mol)
- 1,3-butadiene → CN1CC=CCC1C#N (barrier 24 kcal/mol, reaction energy -36 kcal/mol)
- pyridine → CN1[C@H]2C=C[C@H](C=N2)[C@@H]1C#N (barrier 31 kcal/mol, reaction energy 7 kcal/mol)
- hydrogen fluoride → CNC(F)C#N (barrier 35 kcal/mol, reaction energy -10 kcal/mol)
- aniline → C/N=C\C(=N)C1C=CC=CC1=N (barrier 38 kcal/mol, reaction energy 22 kcal/mol)
- pyrrole → C=N[C@H](C#N)[C@@H]1C=CNC1 (barrier 40 kcal/mol, reaction energy 0 kcal/mol)